Calculated relative energies of isomers, kJ/mol (gas phase, electronic energies; best shapes found)

CC(C)SC(O)C(=O)P(C)C < CC(C)SC(O)(C=O)P(C)C < CC(C)S/C(O)=C(\O)P(C)C
0, 9 ± 3, 26 ± 3

O/N=C\B1CCCO1 < CCCOB1C=NO1 < O=[NH+]/C=[B-]1\CCCO1 < O=NCB1CCCO1 < C=CCB(O)CN=O < O=NC[BH-]1CCC=[O+]1
0, 13 ± 2, 19 ± 2, 60 ± 2, 85 ± 2, 208 ± 2

N#CN(N)C(=O)F < N#C/N=C(\F)ON < N#CNC1(F)NO1
0, 122 ± 2, 166 ± 2

C/C=C/C(O)C(=O)F < C=CCC(O)C(=O)F < C[C@@H]1C[C@H](C(=O)F)O1
0, 1 ± 2, 31 ± 2

C/C=C1/C/C(=C/O)C(O)O1 < CC(O)C(=O)CC=C=CO < C#C[C@@H](O)OC(=C)[C@H](C)O < C#C[C-](O)/[O+]=C(\C)C(C)O
0, 86 ± 2, 165 ± 2, 350 ± 9

C=C(/N=C(/C)Cl)C(C)=O < C=C(Cl)/N=C1/CC1OC < COC1=C(/N=C(/C)Cl)C1 < C=C(Cl)NC1=C(OC)C1 < C=[O+][C-]1C/C1=N/C(C)Cl
0, 234 ± 3, 249 ± 3, 297 ± 3, 439 ± 9

C=CC(=C)/C=C/C#CN < C=CC(=C)CC=C=C=N < C=CC1=CC(C#CN)C1
0, 20 ± 3, 42 ± 3

CCC1=CCOC1(C)C < CC/C(=C/C=O)C(C)C < C=C/C(=C/C)C(C)(C)O < CCC1=C[CH-][OH+]C1(C)C
0, 11 ± 2, 68 ± 2, 307 ± 2

[O-]Cc1ccc(Cl)cc1 < O[CH-]c1ccc(Cl)cc1 < OCc1[c-]cc(Cl)cc1 < O=CC1C=C[C-](Cl)C=C1 < C=C1C=CC(Cl)=CC1[O-] < [CH2-]Oc1ccc(Cl)cc1
0, 46 ± 3, 49 ± 3, 68 ± 3, 111 ± 3, 149 ± 3

[O-]Cc1cccs1 < OCc1[c-]ccs1 < O[CH-]c1cccs1 < [S-]/C=C\C=C1/CO1
0, 48 ± 2, 55 ± 2, 93 ± 2